Computed reactions, easiest found (gas phase, no zero-point energy; reactants and products apart)

# C=C(F)CBr.O=C1OCCS1

| product | barrier (eV) | reaction energy (eV) |
|---|---|---|
| OC1(C/C(F)=C/Br)OCCS1 | 1.98 ± 0.03 | 0.09 ± 0.03 |
| OC1(C/C(F)=C\Br)OCCS1 | 2.09 ± 0.04 | 0.15 ± 0.04 |
| F/C(=C/Br)COC1OCCS1 | 2.93 ± 0.03 | 0.81 ± 0.03 |
| O=C(/C=C(\F)CBr)SCCO | 3.22 ± 0.03 | -0.03 ± 0.03 |


# CNC(C#CN)N=O

| product | barrier (eV) | reaction energy (eV) |
|---|---|---|
| CNc1cc(N)on1 | 1.56 ± 0.03 | -3.15 ± 0.02 |
| CNC1C(=C=N)N1O | 2.00 ± 0.02 | 0.30 ± 0.02 |
| CN/C(C#CN)=N/O | 2.58 ± 0.03 | -1.06 ± 0.02 |


# CCCCO/C(N)=C/N

| product | barrier (eV) | reaction energy (eV) |
|---|---|---|
| CCCCOC(=N)[CH-][NH3+] | 1.39 ± 0.03 | 1.33 ± 0.03 |
| C=CCC.NCC(N)=O | 1.69 ± 0.03 | -0.43 ± 0.03 |


# O=C1CC(O)=C1C(F)Cl

| product | barrier (eV) | reaction energy (eV) |
|---|---|---|
| Cl.O=C1CC(=O)C1=CF | 1.47 ± 0.03 | 0.69 ± 0.03 |
| F.O=C1CC(=O)C1=CCl | 1.48 ± 0.03 | 0.44 ± 0.03 |
| Cl.O=C1C=C(O)/C1=C\F | 2.38 ± 0.03 | 0.92 ± 0.03 |
| CC(=O)C(=C=O)C(F)Cl | 3.33 ± 0.03 | -0.42 ± 0.03 |
| O[C@]12C[C@]1(O)C2=C(F)Cl | 3.36 ± 0.03 | 2.70 ± 0.03 |
| OC1=CC(O)=C1C(F)Cl | 3.95 ± 0.03 | 2.11 ± 0.03 |


# C=C(P)/C(=C\O)C(C)C

| product | barrier (eV) | reaction energy (eV) |
|---|---|---|
| C/C(P)=C(\C=O)C(C)C | 0.95 ± 0.03 | -0.41 ± 0.03 |


# C=NC1=C=NCC1

| product | barrier (eV) | reaction energy (eV) |
|---|---|---|
| C1CC2=NCC2=N1 | 0.13 ± 0.09 | -1.37 ± 0.09 |
| C=NC1(C#N)CC1 | 0.80 ± 0.09 | -2.38 ± 0.09 |
| C[N-]C1=CC[N+]#C1 | 2.99 ± 0.09 | 0.26 ± 0.09 |


# CC(=[OH+])OCC(=O)C(=O)O

| product | barrier (eV) | reaction energy (eV) |
|---|---|---|
| CC1=[O+]C(O)(C(=O)O)CO1 | 0.67 ± 0.02 | -0.55 ± 0.02 |
| CC(=O)/[O+]=C\C(O)=C(O)O | 1.76 ± 0.02 | -0.13 ± 0.02 |
| CO/C(C)=[O+]/C(=O)C(=O)O | 2.69 ± 0.02 | 0.28 ± 0.02 |


# CNOC(F)=C=N

| product | barrier (eV) | reaction energy (eV) |
|---|---|---|
| C=N.N=CC(=O)F | 0.54 ± 0.02 | -2.55 ± 0.02 |